Loss of methanol, calculated barrier and reaction energy (gas phase, no zero-point energy; products apart; closed-shell steps only)

(barrier, reaction energy; kcal/mol)
- CB/C(=C\C)C(CN)OC → C=C/C(BC)=C\CN.CO: 67.7 ± 0.7, 17.1 ± 0.7
- COC(C)(O)C#CCS → CC(=O)C#CCS.CO: 43.2 ± 0.6, 9.8 ± 0.6
- COC1CN1CCF → CO.FC[CH-][N+]1=CC1: 87.8 ± 0.6, 59.8 ± 0.6
- CO[C@@H](O)[C@](C)(SN)SP → CC(C=O)(SN)SP.CO: 46.2 ± 0.7, 13.3 ± 0.7
- CCCC(=C=N)COC → C=C(C#N)CCC.CO: 47.3 ± 0.6, -11.7 ± 0.6
- COCC(C)OCN=S → C=C(C)OCN=S.CO: 74.9 ± 2.1, 18.5 ± 2.1
- CS[C@@]1(O)COC[C@H](C)O1 → CC1COCC(=S)O1.CO: 86.2 ± 0.7, 23.1 ± 0.7
- C#C[C@@](C)(O)[C@@](N)(C=C)OC → C#CC(C)(O)C(=N)C=C.CO: 52.1 ± 0.8, 15.7 ± 0.8
- CCNNC(C)(C)OC → CCNN=C(C)C.CO: 48.2 ± 0.7, 7.7 ± 0.6
- CO[C@@H]1CON[C@@H]1S → CO.SC1C=CON1: 76.4 ± 0.6, 14.4 ± 0.6